Calculated reaction energies (electronic energies, gas phase; relative to separate molecules; products apart, ions in contact; closed-shell steps only)

From CC(=O)/C=C1/NCCS1
→ CC(=O)CC1=NCCS1: ΔE = -21 ± 3 kJ/mol
→ C=C(O)/C=C1/NCCS1: ΔE = 61 ± 3 kJ/mol
→ C/C(O)=C\C1=NCCS1: ΔE = 9 ± 3 kJ/mol
→ CC(=O)C=C=NCCS: ΔE = 99 ± 3 kJ/mol
→ CC(=O)C1CCNC1=S: ΔE = -59 ± 3 kJ/mol
→ C=N/C(=C/C(C)=O)SC: ΔE = 97 ± 3 kJ/mol

* * *

From CON=C=S.CSC(=O)C=S
→ CO/N=C1/OC(SC)=CSS1: ΔE = -83 ± 3 kJ/mol
→ CO/N=C(\S)OC(=C=S)SC: ΔE = 18 ± 3 kJ/mol

* * *

From CC1=NN(C(C)N)C1
→ C=C(C)/N=N/C(C)N: ΔE = -30 ± 2 kJ/mol
→ C=NC(C)N.CC#N: ΔE = -76 ± 2 kJ/mol
→ C=CN1CC(C)=N1.N: ΔE = 81 ± 2 kJ/mol

* * *

From C=C(C#N)C(C)Br
→ C[C@@H]1C[C@]1(Br)C#N: ΔE = 45 ± 2 kJ/mol
→ C=C=C=N.C=CBr: ΔE = 288 ± 2 kJ/mol
→ C=C1[C]NCC1Br: ΔE = 159 ± 2 kJ/mol
→ C[C@@]1(C#N)C[C@@H]1Br: ΔE = 40 ± 2 kJ/mol
→ C=C1C(=N)CC1Br: ΔE = 94 ± 2 kJ/mol
→ C=C1C(=N)C1(C)Br: ΔE = 202 ± 2 kJ/mol

* * *

From C[C@@H]1ON[C@@H]1[C@@H](C)OCS
→ C=S.C[C@@H]1ON[C@@H]1[C@@H](C)O: ΔE = 70 ± 3 kJ/mol
→ CC(C=N)OCS.CC=O: ΔE = -129 ± 3 kJ/mol
→ C[C@H]([O-])[C@H](N)[C@@H](C)OC=[SH+]: ΔE = 112 ± 9 kJ/mol

* * *

From COC(C#N)/C=C\[O-]
→ CO.N#C/[C-]=C\C=O: ΔE = 76 ± 2 kJ/mol
→ C[C@@H](C=O)[C@H]([O-])C#N: ΔE = -33 ± 2 kJ/mol
→ CO[C@@H]1[C-]=N[C@@H]1C=O: ΔE = 277 ± 2 kJ/mol

* * *

From CN(C)SC#CC#CON
→ C=NC.NOC#CC=C=S: ΔE = 23 ± 3 kJ/mol
→ CN(C)[S+]=C=C=C=CO[NH-]: ΔE = 139 ± 9 kJ/mol

* * *

From NC1(N)O[SiH2]1
→ NC(=[NH2+])O[SiH2-]: ΔE = -7 ± 2 kJ/mol
→ N[C]O[SiH2]N: ΔE = -115 ± 2 kJ/mol

* * *

From O=C(F)C1(Br)NCOC[SiH2]1
→ Br.O=C(F)C1=NCOC[SiH2]1: ΔE = 78 ± 3 kJ/mol
→ F.O=C(Br)C1=NCOC[SiH2]1: ΔE = 80 ± 3 kJ/mol
→ O=C(F)C1([SiH2]Br)COCN1: ΔE = -118 ± 3 kJ/mol
→ C=NC(Br)([SiH2]CO)C(=O)F: ΔE = 52 ± 3 kJ/mol
→ N=COC[SiH2]/C(Br)=C(\O)F: ΔE = 88 ± 3 kJ/mol

* * *

From COC(S)(/C=N/O)CCl
→ CO.O/N=C/C(=S)CCl: ΔE = 48 ± 3 kJ/mol
→ CCl.COC(=S)/C=N/O: ΔE = 43 ± 3 kJ/mol

* * *

From C/N=C(\CON)NC
→ C=C(NC)NC.N=O: ΔE = 125 ± 2 kJ/mol

* * *

From C[C@@]1(N)CC[C@@H](N)C1=O
→ C=C(N)CCC(N)C=O: ΔE = 76 ± 3 kJ/mol
→ C=CC(N)/C(O)=C(/C)N: ΔE = 112 ± 3 kJ/mol
→ CC(N)CCC=N.[C-]#[O+]: ΔE = 83 ± 3 kJ/mol
→ CCC(N)C(=O)C(C)=N: ΔE = 44 ± 3 kJ/mol